Calculated reaction path (gas phase, electronic energies; from a machine-learned potential, ±3 kJ/mol)

COCC1=CCN(C)[Si]1(N)Cl → C=C1CCN(C)[Si]1(N)Cl.C=O (loss of formaldehyde)

Start (Å)
C 2.9 1.0 -0.7
O 2.8 -0.4 -0.8
C 1.7 -0.8 -1.6
C 0.4 -0.4 -0.9
C -0.6 0.2 -1.5
C -1.9 0.5 -0.7
N -1.7 0.0 0.6
C -2.8 0.1 1.5
Si -0.2 -0.8 0.8
N 0.6 -0.3 2.2
Cl -0.3 -2.9 1.0
H 2.1 1.4 -0.2
H 3.0 1.4 -1.7
H 3.8 1.2 -0.2
H 1.7 -0.3 -2.6
H 1.7 -1.9 -1.7
H -0.6 0.5 -2.6
H -2.7 -0.1 -1.2
H -2.2 1.5 -0.8
H -3.6 -0.5 1.2
H -3.2 1.1 1.6
H -2.5 -0.3 2.5
H 0.7 0.6 2.4
H 1.2 -0.9 2.7

Saddle point (Å), 206 kJ/mol above the start
C 2.3 -0.1 -1.3
O 1.4 0.1 -2.3
C 0.2 1.5 -1.9
C -0.2 1.1 -0.6
C 0.8 1.2 0.4
C 0.4 0.5 1.7
N -0.6 -0.5 1.3
C -1.1 -1.4 2.4
Si -1.4 -0.2 -0.2
N -1.7 -1.5 -1.1
Cl -3.3 0.6 0.1
H 1.7 0.4 -0.2
H 2.4 -1.1 -0.9
H 3.2 0.6 -1.3
H -0.5 1.3 -2.8
H 0.9 2.3 -2.1
H 1.4 2.1 0.5
H -0.0 1.2 2.4
H 1.2 -0.0 2.1
H -0.3 -1.9 2.8
H -1.8 -2.1 2.0
H -1.6 -0.8 3.2
H -1.0 -2.0 -1.6
H -2.6 -1.6 -1.6

Product (Å), +38 kJ/mol from the start
C 1.9 -2.3 -1.0
O 1.3 -2.4 -2.0
C -0.4 2.7 -1.5
C -0.2 1.7 -0.6
C 1.0 1.6 0.4
C 0.5 0.8 1.5
N -0.3 -0.3 1.0
C -0.7 -1.4 1.9
Si -1.2 0.2 -0.4
N -1.4 -1.1 -1.5
Cl -3.2 0.7 0.1
H 1.8 1.1 -0.1
H 1.5 -1.8 -0.1
H 3.0 -2.7 -0.9
H -1.2 2.7 -2.2
H 0.3 3.5 -1.5
H 1.3 2.6 0.7
H -0.1 1.4 2.3
H 1.4 0.3 2.1
H 0.2 -1.8 2.3
H -1.3 -2.1 1.4
H -1.3 -1.0 2.8
H -0.6 -1.6 -1.9
H -2.3 -1.2 -2.0

Bond lengths, start to saddle to product (Å; atoms in order): C1–H12 1.09, 1.35, 3.53; O2–C3 1.42, 1.91, 5.38; C5–H12 3.29, 1.36, 1.09


S=C(Br)C1CCC1 → S=C1CCCC1Br

Start (Å)
S -0.3 -1.1 -3.2
C -0.5 -0.6 -1.7
Br -2.4 -0.2 -1.1
C 0.5 -0.3 -0.6
C 0.4 1.2 0.0
C -0.1 0.5 1.4
C 0.2 -0.9 0.8
H 1.4 -0.5 -1.1
H 1.4 1.6 0.1
H -0.3 1.9 -0.4
H -1.1 0.7 1.6
H 0.5 0.8 2.2
H -0.6 -1.6 0.8
H 1.1 -1.3 1.2

Saddle point (Å), 210 kJ/mol above the start
S -0.1 -1.9 -2.2
C -0.4 -0.6 -1.3
Br -2.3 0.1 -1.1
C 0.6 0.4 -1.0
C 0.4 1.3 0.2
C -0.1 0.3 1.2
C 0.0 -1.0 0.4
H 1.5 0.3 -1.5
H 1.4 1.7 0.5
H -0.3 2.1 0.1
H -1.2 0.4 1.5
H 0.5 0.2 2.2
H -0.7 -1.8 0.5
H 1.0 -1.4 0.4

Product (Å), -93 kJ/mol from the start
S 0.5 -2.0 -2.1
C 0.2 -0.9 -0.9
Br -2.0 0.8 -1.4
C -0.1 0.6 -1.1
C 0.3 1.2 0.2
C -0.1 0.2 1.2
C 0.1 -1.2 0.6
H 0.4 1.0 -2.0
H 1.4 1.3 0.2
H -0.1 2.2 0.3
H -1.2 0.3 1.4
H 0.4 0.3 2.2
H -0.6 -1.9 0.8
H 1.1 -1.6 0.9

Bond lengths, start to saddle to product (Å; atoms in order): C2–Br3 1.93, 2.00, 2.80; C4–C7 1.56, 2.08, 2.44; C2–C7 2.59, 1.77, 1.52; Br3–C4 2.87, 2.85, 1.97